[R]CCBr with cyanomethanide (loss of bromide): computed barriers against R (gas phase, electronic energies; relative to the pair in contact; lowest routes found; from a machine-learned potential, ±0.6 kcal/mol)

R = chloromethyl: ClCCCBr.[CH2-]C#N → C=CCCl.CC#N.[Br-]

barrier, kcal/mol
O=CCCBr.[CH2-]C#N → C=CC=O.CC#N.[Br-]: 5.6
CC(=O)CCBr.[CH2-]C#N → C=CC(C)=O.CC#N.[Br-]: 8.8
ClCCCBr.[CH2-]C#N → C=CCCl.CC#N.[Br-]: 11.2
BrCCC1CCC1.[CH2-]C#N → C=CC1CCC1.CC#N.[Br-]: 14.2
CCBr.[CH2-]C#N → C=C.CC#N.[Br-]: 14.6
CC(C)CCBr.[CH2-]C#N → C=CC(C)C.CC#N.[Br-]: 14.8
OCCBr.[CH2-]C#N → C=CO.CC#N.[Br-]: 25.1